Calculated reaction path (gas phase, no zero-point energy; machine-learned potential, ±0.03 eV)

C#C[C@@H]1CCN(N)[C@@H](C)N1 → C#CC(N)CCN(N)C=C

23
reactant, positions in Å
C 2.70 -1.65 -0.74
C 1.62 -1.28 -1.10
C 0.27 -0.84 -1.52
C 0.23 0.65 -1.83
C 0.37 1.44 -0.54
N -0.66 1.06 0.42
N -0.48 1.77 1.64
C -0.60 -0.37 0.72
C -1.71 -0.79 1.66
N -0.77 -1.10 -0.53
H 3.66 -1.98 -0.42
H 0.01 -1.40 -2.42
H -0.73 0.87 -2.29
H 1.03 0.92 -2.52
H 1.37 1.27 -0.11
H 0.26 2.51 -0.74
H 0.52 1.90 1.82
H -0.89 2.69 1.52
H 0.38 -0.59 1.18
H -1.65 -1.86 1.84
H -2.67 -0.55 1.20
H -1.62 -0.26 2.60
H -0.82 -2.09 -0.33

23
transition state, 3.39 eV above the reactant
C 2.58 -1.82 -1.30
C 1.47 -1.36 -1.42
C 0.12 -0.80 -1.53
C 0.12 0.71 -1.68
C 0.49 1.37 -0.36
N -0.52 1.07 0.64
N -0.34 1.84 1.82
C -0.57 -0.32 1.04
C -1.85 -0.74 1.64
N -0.67 -1.14 -0.30
H 3.55 -2.22 -1.21
H -0.39 -1.28 -2.37
H -0.88 1.04 -1.97
H 0.82 0.99 -2.46
H 1.50 1.05 -0.04
H 0.52 2.45 -0.49
H 0.66 1.95 2.02
H -0.73 2.76 1.66
H 0.37 -0.64 1.51
H -1.75 -1.49 2.42
H -1.79 -1.11 -0.11
H -2.43 0.11 1.99
H -0.47 -2.10 -0.01

23
product, 0.84 eV relative to the reactant
C 2.72 -1.70 -2.20
C 1.60 -1.27 -2.08
C 0.25 -0.72 -1.95
C 0.29 0.69 -1.35
C 0.57 0.69 0.14
N -0.67 0.62 0.92
N -1.34 1.85 1.07
C -0.59 -0.11 2.11
C -1.23 0.16 3.25
N -0.54 -1.61 -1.09
H 3.70 -2.10 -2.30
H -0.16 -0.63 -2.96
H -0.66 1.18 -1.55
H 1.05 1.26 -1.89
H 1.19 -0.17 0.40
H 1.12 1.60 0.43
H -0.68 2.57 1.37
H -1.70 2.13 0.17
H 0.03 -0.98 2.01
H -1.13 -0.52 4.08
H -1.42 -1.18 -0.84
H -1.87 1.02 3.35
H -0.73 -2.48 -1.57

Bond lengths, start to saddle to product (Å; atoms in order): C8–N10 1.46, 1.57, 3.54; C9–H21 1.09, 1.79, 4.31; N10–H21 2.63, 1.13, 1.01


CC(C)C1=CC(C)P1O → C/C=C/C(=P/O)C(C)C (ring opening)

22
reactant, positions in Å
C 0.09 2.54 0.66
C 0.27 1.14 1.25
C 1.71 0.93 1.72
C -0.13 0.11 0.25
C 0.56 -0.87 -0.37
C -0.43 -1.47 -1.33
C -0.56 -2.98 -1.37
P -1.72 -0.46 -0.41
O -2.20 0.71 -1.47
H 0.31 3.30 1.40
H -0.93 2.69 0.31
H 0.75 2.67 -0.19
H -0.40 1.04 2.11
H 1.83 -0.04 2.19
H 1.99 1.70 2.45
H 2.40 1.00 0.88
H 1.58 -1.22 -0.18
H -0.32 -1.05 -2.33
H -1.37 -3.29 -2.03
H -0.76 -3.38 -0.38
H 0.36 -3.44 -1.74
H -3.16 0.77 -1.47

22
transition state, 0.75 eV above the reactant
C 0.26 2.50 0.28
C 0.10 1.24 1.13
C 1.39 0.93 1.88
C -0.33 0.09 0.27
C 0.42 -0.99 -0.20
C -0.13 -1.57 -1.36
C 0.00 -3.03 -1.69
P -1.88 -0.42 -0.25
O -2.68 0.98 -0.61
H 0.55 3.35 0.90
H -0.67 2.74 -0.23
H 1.04 2.35 -0.47
H -0.69 1.43 1.86
H 1.28 0.04 2.51
H 1.67 1.76 2.52
H 2.20 0.75 1.17
H 1.21 -1.48 0.36
H -0.34 -0.91 -2.19
H -0.97 -3.46 -1.90
H 0.43 -3.58 -0.85
H 0.63 -3.18 -2.57
H -3.63 0.83 -0.63

22
product, 0.12 eV relative to the reactant
C 0.58 2.11 -0.07
C -0.12 1.22 0.96
C 0.87 0.79 2.05
C -0.75 0.03 0.28
C 0.10 -1.03 -0.27
C -0.03 -1.53 -1.51
C 0.79 -2.67 -2.04
P -2.39 -0.23 0.09
O -3.05 1.16 0.68
H 1.03 2.98 0.41
H -0.13 2.45 -0.82
H 1.37 1.55 -0.58
H -0.91 1.80 1.43
H 0.40 0.13 2.78
H 1.24 1.67 2.58
H 1.73 0.28 1.62
H 0.88 -1.43 0.37
H -0.76 -1.09 -2.17
H 0.15 -3.50 -2.34
H 1.50 -3.03 -1.30
H 1.35 -2.36 -2.93
H -4.00 1.08 0.71

Bond lengths, start to saddle to product (Å; atoms in order): C6–P8 1.88, 2.37, 3.14